Calculated reactions (electronic energies, gas phase; relative to separate molecules)

Cc1ccc(C2CC(=[O:1])[NH:2]C2=O)cc1>>Cc1ccc(C2CC([OH:1])=[N:2]C2=O)cc1
broken N2–H3; formed O1–H3
barrier 54.1 ± 1.0 kcal/mol, reaction energy 16.1 ± 1.0 kcal/mol

Cc1ccc(C2C[C:1](=O)[NH:2]C2=[O:3])cc1>>Cc1ccc(C2C[C:1](=O)[O:3]C2=[NH:2])cc1
broken C1–N2; formed C1–O3
barrier 89.9 ± 1.0 kcal/mol, reaction energy 18.1 ± 1.0 kcal/mol

Cc1ccc(C2C(=O)[NH:3][C:2](=O)[CH2:1]2)cc1>>Cc1ccc(C(C(=O)[N:3]=[C:2]=O)[CH3:1])cc1
broken C1–C2, N3–H4; formed C1–H4
barrier 109.5 ± 1.0 kcal/mol, reaction energy 17.2 ± 1.0 kcal/mol


C1CN[CH:4]=[C:3]=N1.O=[C:1]=[C:2]=NCS>>O=[C:1]1/[C:2](=N/CS)[C:3]2=NCCN[CH:4]12
formed C1–C4, C2–C3
barrier -4.0 ± 0.9 kcal/mol, reaction energy -78.9 ± 0.9 kcal/mol

C1=C[NH:3]CCN=1.SCN=C=[C:2]=[O:1]>>SCN=C=[C:2]([OH:1])[N:3]1C=C=NCC1
broken N3–H4; formed O1–H4, C2–N3
barrier 19.1 ± 0.8 kcal/mol, reaction energy -25.4 ± 0.8 kcal/mol


COC1=C(F)[CH2:1][CH2:2]1>>COC(C(F)=[CH2:1])=[CH2:2]
broken C1–C2
barrier 36.6 ± 0.5 kcal/mol, reaction energy -10.5 ± 0.5 kcal/mol

F[C:2]1=C(O[CH3:1])CC1>>F[CH:2]1CC[C-]1[O+]=[CH2:1]
broken C1–H3; formed C2–H3
barrier 66.4 ± 0.5 kcal/mol, reaction energy 46.0 ± 0.5 kcal/mol

CO[C:1]1=[C:2]([F:3])C[CH2:4]1>>CO[C:1](=[C:2]1C[CH2:4]1)[F:3]
broken C1–C4, C2–F3; formed C1–F3, C2–C4
barrier 97.4 ± 0.5 kcal/mol, reaction energy 9.5 ± 0.5 kcal/mol